Reactions found by calculation (gas phase, electronic energies; products apart; closed-shell steps only)

reactant: C[C@:1]1(C(F)=[O:2])SC[C@@H:3]2[O:4][C@H:5]12
product: C[C:1]1=C(F)[O:2][CH:3]([CH:5]=[O:4])CS1
bonds: broken C1-C5, C3-O4; formed O2-C3
barrier: 55.3 ± 0.7 kcal/mol
reaction energy: +11.7 ± 0.7 kcal/mol

reactant: C[C@]1(C(=O)F)S[CH2:1][C@H:2]2[C@@H]1[O:3]2
product: C[C@]1(C(=O)F)S[CH:1]=[CH:2][C@@H]1[OH:3]
bonds: broken C1-H4, C2-O3; formed O3-H4
barrier: 63.2 ± 0.7 kcal/mol
reaction energy: -10.9 ± 0.7 kcal/mol

reactant: C[C@]1(C(=O)F)S[CH2:1][C@H:2]2[C@@H]1[O:3]2
product: C[C@]1(C(=O)F)[S+]=[CH:1][CH2:2][C@@H]1[O-:3]
bonds: broken C1-H4, C2-O3; formed C2-H4
barrier: 63.9 ± 0.7 kcal/mol
reaction energy: +41.8 ± 0.7 kcal/mol

reactant: C[C@@:1]1(C(F)=[O:2])[C@H]2O[C@H]2[CH2:4][S:3]1
product: C/[C:1](=C(\F)[OH:2])[C@H]1O[C@H]1[CH:4]=[S:3]
bonds: broken C1-S3, C4-H5; formed O2-H5
barrier: 64.4 ± 0.7 kcal/mol
reaction energy: +40.0 ± 0.7 kcal/mol

reactant: C[C@]1(C(=O)F)SC[C@@H:1]2[O:2][C@H:3]12
product: CC1(C(=O)F)SC[CH2:1][C:3]1=[O:2]
bonds: broken C1-O2, C3-H4; formed C1-H4
barrier: 68.4 ± 2.1 kcal/mol
reaction energy: -23.4 ± 0.7 kcal/mol

---

reactant: C=[C:1]1[BH:2][NH:3][C:4]1(C)CC
product: C=[C:1]=[C:4](C)CC.[BH:2]=[NH:3]
bonds: broken C1-B2, N3-C4
barrier: 53.7 ± 0.6 kcal/mol
reaction energy: +33.7 ± 0.6 kcal/mol

reactant: C=[C:1]1C(C)(C[CH3:3])N[BH:2]1
product: C=[CH:1]C1(C)C[CH2:3][BH:2]N1
bonds: broken C1-B2, C3-H4; formed C1-H4, B2-C3
barrier: 68.6 ± 0.6 kcal/mol
reaction energy: -20.5 ± 0.6 kcal/mol

reactant: C=[C:1]1C(C)(CC)[NH:3][BH:2]1
product: C=[CH:1]C(C)(CC)[N:3]=[BH:2]
bonds: broken C1-B2, N3-H4; formed C1-H4
barrier: 81.8 ± 0.6 kcal/mol
reaction energy: +3.6 ± 0.6 kcal/mol

reactant: CC1(C[CH3:3])NB[C:2]1=[CH2:1]
product: C[C@@]12C[CH2:3][CH2:1][C@H:2]1BN2
bonds: broken C3-H4; formed C1-C3, C2-H4
barrier: 104.2 ± 0.6 kcal/mol
reaction energy: +12.7 ± 0.6 kcal/mol

---

reactant: CB1N(C(F)=[C:2]=NC=O)[CH2:1]1
product: CB1[N+](/C(F)=[CH:2]/N=C\[O-])=[CH:1]1
bonds: broken C1-H3; formed C2-H3
barrier: 35.6 ± 0.7 kcal/mol
reaction energy: -12.4 ± 0.8 kcal/mol

---

reactant: O[CH:2](/C=C\[OH:1])[Cl:3]
product: O/[CH:2]=C/C=[O:1].[ClH:3]
bonds: broken O1-H4, C2-Cl3; formed Cl3-H4
barrier: 14.5 ± 0.4 kcal/mol
reaction energy: +7.3 ± 0.4 kcal/mol

reactant: O/C=C\[CH:1]([OH:2])[Cl:3]
product: O/C=C\[CH:1]=[O:2].[ClH:3]
bonds: broken C1-Cl3, O2-H4; formed Cl3-H4
barrier: 21.0 ± 0.4 kcal/mol
reaction energy: +10.1 ± 0.4 kcal/mol

reactant: Cl[CH:2](/C=C\[OH:1])[OH:3]
product: Cl/[CH:2]=C\C=[O:1].[OH2:3]
bonds: broken O1-H4, C2-O3; formed O3-H4
barrier: 39.9 ± 0.4 kcal/mol
reaction energy: +10.1 ± 0.4 kcal/mol

reactant: O[CH:2](Cl)/C=C\[OH:1]
product: O/[C:2](Cl)=C/C=[O:1].[H:3][H:4]
bonds: broken O1-H3, C2-H4; formed H3-H4
barrier: 66.5 ± 0.4 kcal/mol
reaction energy: +27.1 ± 0.4 kcal/mol

---

reactant: CO[C:3](C=[O:4])(OC)[O:2][CH2:1]C
product: CO[C:3](=C[OH:4])OC.C[CH:1]=[O:2]
bonds: broken C1-H5, O2-C3; formed O4-H5
barrier: 56.1 ± 0.4 kcal/mol
reaction energy: +22.8 ± 0.4 kcal/mol

reactant: CCO[C:1](C=[O:2])(OC)[O:3][CH3:4]
product: CCO/[C:1](=C\[OH:2])OC.[O:3]=[CH2:4]
bonds: broken C1-O3, C4-H5; formed O2-H5
barrier: 62.4 ± 0.4 kcal/mol
reaction energy: +28.2 ± 0.4 kcal/mol

reactant: CO[C:3](C=O)([O:2][CH2:1]C)[O:4]C
product: CO[C:3](C=O)=[O:2].C[CH2:1][O:4]C
bonds: broken C1-O2, C3-O4; formed C1-O4
barrier: 67.1 ± 0.4 kcal/mol
reaction energy: +0.5 ± 0.4 kcal/mol

reactant: COC(C=O)(OC)[O:3][CH2:2][CH3:1]
product: COC(C=O)(OC)[OH:3].[CH2:1]=[CH2:2]
bonds: broken C1-H4, C2-O3; formed O3-H4
barrier: 68.2 ± 0.4 kcal/mol
reaction energy: +15.1 ± 0.4 kcal/mol

reactant: CCO[C:1](OC)([CH:2]=O)[O:3]C
product: CCO[C:1]OC.C[OH:3].[O+]#[C-:2]
bonds: broken C1-C2, C1-O3, C2-H4; formed O3-H4
barrier: 70.9 ± 0.4 kcal/mol
reaction energy: +42.1 ± 0.4 kcal/mol

reactant: CCO[C:1](OC)(O[CH3:3])[CH:2]=O
product: CCO/[C:1](OC)=[O+]\[CH2-:3].O=[CH2:2]
bonds: broken C1-C2, C3-H4; formed C2-H4
barrier: 78.1 ± 0.4 kcal/mol
reaction energy: +84.6 ± 0.4 kcal/mol

---

reactant: CN=C=C[C:4]#C[O:3][CH2:2]C#[CH:1]
product: CN=C=C[C:4](=C=[O:3])[CH:1]=C=[CH2:2]
bonds: broken C2-O3; formed C1-C4
barrier: 18.6 ± 0.7 kcal/mol
reaction energy: -43.6 ± 0.7 kcal/mol